Lowest calculated barriers found (gas phase, no zero-point energy; relative to separate molecules)

reaction, reaction energy, barrier (kcal/mol)
Br.N#C/C=C/CCl>>N#CCC(Br)CCl  -20.6 ± 0.5  39.7 ± 0.5
Br.N#C/C=C/CCl>>N#CC(Br)CCCl  -16.8 ± 0.5  43.7 ± 2.1
Br.C/C=C/CCl>>CC(Br)CCCl  -22.6 ± 0.5  31.8 ± 0.4
Br.C/C=C/CCl>>CCC(Br)CCl  -21.5 ± 0.5  33.7 ± 0.4